Computed reactions, easiest found (electronic energies, gas phase; reactants and products apart; closed-shell steps only; machine-learned potential)

# C#CC(N)CF.N/C(=C\Cl)CS
  N/C(=C/S)[C@H](Cl)/C=C/[C@@H](N)CF   Ea = 142 ± 4 kJ/mol; energy change -139 ± 4 kJ/mol
  N[C@H](C#C[C@@](N)(CS)CCl)CF   Ea = 230 ± 4 kJ/mol; energy change -81 ± 4 kJ/mol
  C#C[C@H](N)[C@@H](F)[C@](N)(CS)CCl   Ea = 333 ± 4 kJ/mol; energy change -69 ± 4 kJ/mol


# CC[Si](C)(Br)/C=C\F
  C/[Si](Br)=C\CF.C=C   Ea = 276 ± 2 kJ/mol; energy change 248 ± 2 kJ/mol
  Br.C/C=[Si](C)/C=C\F   Ea = 315 ± 2 kJ/mol; energy change 324 ± 2 kJ/mol
  C[Si]1(Br)C=CCC1.F   Ea = 359 ± 2 kJ/mol; energy change -15 ± 2 kJ/mol
  CC[Si@]1(Br)C[C@@H]1CF   Ea = 362 ± 9 kJ/mol; energy change 99 ± 2 kJ/mol
  C[Si@]1(Br)CC[C@H](F)C1   Ea = 388 ± 3 kJ/mol; energy change -73 ± 2 kJ/mol
  C[Si@]1(Br)CC[C@@H](F)C1   Ea = 393 ± 3 kJ/mol; energy change -67 ± 2 kJ/mol


# C=C=C=C[SiH](CN)N=O
  C=C1[C-]=C[SiH](N=O)C[NH2+]1   Ea = 134 ± 9 kJ/mol; energy change 129 ± 9 kJ/mol


# FC1NC(=C(Br)Br)O1
  [O-]C(/[NH+]=C/F)=C(Br)Br   Ea = 139 ± 3 kJ/mol; energy change 41 ± 2 kJ/mol
  N=C=C(Br)Br.O=CF   Ea = 201 ± 2 kJ/mol; energy change 33 ± 2 kJ/mol
  FC1NC(Br)=C(Br)O1   Ea = 411 ± 3 kJ/mol; energy change -63 ± 2 kJ/mol


# CNC(CO)SC
  CNC(O)CSC   Ea = 275 ± 2 kJ/mol; energy change -21 ± 2 kJ/mol
  C[NH+](C)C([S-])CO   Ea = 284 ± 2 kJ/mol; energy change 73 ± 2 kJ/mol
  C=C(NC)SC.O   Ea = 338 ± 2 kJ/mol; energy change 33 ± 2 kJ/mol
  C=O.CNCSC   Ea = 388 ± 2 kJ/mol; energy change 93 ± 2 kJ/mol


# O=NC1=C=CCC(Cl)O1
  C#CC(=O)N=O.C=CCl   Ea = 138 ± 9 kJ/mol; energy change 28 ± 9 kJ/mol
  O=CCC(Cl)C#CN=O   Ea = 159 ± 9 kJ/mol; energy change -49 ± 9 kJ/mol
  Cl.O=NC1=C=CC=CO1   Ea = 198 ± 9 kJ/mol; energy change 80 ± 9 kJ/mol
  O=NC#CCCC(=O)Cl   Ea = 217 ± 9 kJ/mol; energy change -115 ± 9 kJ/mol


# CCC(S)CN=C=S
  CCC1CN=C(S)S1   Ea = 183 ± 2 kJ/mol; energy change -15 ± 2 kJ/mol
  C=C(S)CC.N#CS   Ea = 210 ± 2 kJ/mol; energy change 118 ± 2 kJ/mol
  CCC1CNC(=S)S1   Ea = 251 ± 3 kJ/mol; energy change -54 ± 2 kJ/mol
  C=NC=S.CCC=S   Ea = 269 ± 2 kJ/mol; energy change 190 ± 2 kJ/mol
  CC/C=C/N=C=S.S   Ea = 310 ± 2 kJ/mol; energy change 80 ± 2 kJ/mol
  C[C@H]1C(S)=NC[C@@H]1S   Ea = 314 ± 2 kJ/mol; energy change 2 ± 2 kJ/mol
  CCC=S.CN=C=S   Ea = 343 ± 9 kJ/mol; energy change 101 ± 2 kJ/mol
  CC.S=C=NCC=S   Ea = 349 ± 2 kJ/mol; energy change 113 ± 2 kJ/mol


# N#CO[C@]1(F)C[C@@H]2[C@@H](Br)[C@@H]2O1
  FC1=C[C@@H]2[C@@H](Br)[C@@H]2O1.N=C=O   Ea = 140 ± 3 kJ/mol; energy change 4 ± 3 kJ/mol
  N#CO[C@](O)(F)C[C@H]1C=C1Br   Ea = 357 ± 3 kJ/mol; energy change 116 ± 3 kJ/mol